Addition: 25 computed examples (gas phase, electronic energies; relative to separate molecules; closed-shell steps only)

(reaction energy, barrier; kJ/mol)
C=CCC1CS1.C=COC>>CO[C@@H](C)C/C=C/[C@H]1CS1  -102 ± 3  163 ± 3
C#CC1CS1.COO>>COO/C=C/C1CS1  -141 ± 2  189 ± 2
C1=CCC=C1.FC1CS1>>F[C@@H]1S[C@@H]1[C@H]1C=CCC1  -92 ± 3  245 ± 3
CC(S)C=C=O.CC[C@@H]1O[C@H]1N>>C[C@@H](S)[C@H](C=O)CC[C@@H]1O[C@H]1N  -93 ± 4  260 ± 4
C1O[C@@H]1[C@@H]1CS1.C=CC(=C)OC>>CO/C(C)=C/C[C@@]1([C@@H]2CS2)CO1  -108 ± 4  234 ± 4
C=P(C)(C)C.CC(=O)C1CS1>>C=C(OP(C)(C)(C)C)C1CS1  -64 ± 3  27 ± 3
CBC.COc1ccc(C2CS2)cc1>>CO[C@H]1C=C[C@@](B(C)C)([C@@H]2CS2)C=C1  +28 ± 4  169 ± 4
C1=CCC=C1.C=CCC1CS1>>C1=C[C@@H](C/C=C/[C@H]2CS2)CC1  -90 ± 3  145 ± 3
C=CCC1CS1.CC(=O)O>>CC(O)(O)C/C=C/C1CS1  +1 ± 3  181 ± 3
O.O=C(O)C1CS1>>OC(O)(O)C1CS1  0 ± 2  172 ± 2
C#CCC1CS1.C1=CCC=C1>>C1=CC(/C=C/CC2CS2)C=C1  -153 ± 3  152 ± 3
C=C/C=C/OC.FC1CS1>>C/C=C\[C@@H](OC)[C@]1(F)CS1  -86 ± 3  212 ± 3
C1=CCC=C1.C1O[C@@H]1[C@H]1CS1>>C1=C[C@H]([C@H]2O[C@@H]2[C@H]2CS2)CC1  -98 ± 3  225 ± 3
C=CC=C.N#CCC1CS1>>C=C=CC/N=C/CC1CS1  +57 ± 3  240 ± 3
C=P.c1csc(C2CS2)c1>>C=P[C@@]1([C@H]2CS2)CC=CS1  -25 ± 3  149 ± 3
C#N.NC1CS1>>N=CNC1CS1  -53 ± 2  229 ± 2
C#CC1CS1.C=CO>>C=C(CC=O)C1CS1  -198 ± 2  107 ± 2
C=P.NC(=O)C1CS1>>CPNC(=O)C1CS1  -141 ± 2  176 ± 2
O=CO.c1coc(C2CS2)c1>>O=CO[C@@H]1CC=C([C@H]2CS2)O1  -7 ± 3  156 ± 3
BC.c1coc(C2CS2)c1>>CB[C@@]1([C@@H]2CS2)C=CCO1  -48 ± 3  115 ± 3
CBC.c1ccc(CC2CS2)cc1>>CB(C)C1(CC2CS2)C=CCC=C1  +16 ± 4  182 ± 4
C#N.CC(=O)C1CS1>>C/C(OC=N)=C1/CS1  +49 ± 2  195 ± 2
C=C1CN1.CC#CN(C)N>>C=C=C(N(C)N)C1(C)CN1  -169 ± 3  152 ± 3
Br.N#CCC1CS1>>Br/N=C\CC1CS1  +71 ± 2  318 ± 2
BO.N#Cc1ccc(C2CS2)cc1>>N#CC1=CC[C@@](BO)([C@H]2CS2)C=C1  +11 ± 4  161 ± 4